Calculated relative energies of isomers, kJ/mol (electronic energies, gas phase; best shapes found; ±3 kJ/mol)

| isomer | energy |
|---|---|
| FC(F)(F)OC=C=Cc1ccco1 | 0 |
| FC(F)(F)OC#C/C=C1\CC=CO1 | 101 |
| C=C=CC(=O)C=C=COC(F)(F)F | 122 |

---

| isomer | energy |
|---|---|
| C=C(C)/C(C)=N/C | 0 |
| CC1=C(C)N(C)C1 | 69 |
| [CH2-]C1=C(C)C[NH+]1C | 267 |